Reactions found by calculation (gas phase, no zero-point energy)

CC(=[CH2:1])[C:2]1=C[C:3]1(C=S)[CH3:4] → CC([CH3:1])=[C:2]=C[C:3](C=S)=[CH2:4] (rearrangement): broken C2–C3, C4–H5; formed C1–H5; ΔE = -14.7 ± 0.6 kcal/mol; barrier 35.0 ± 0.6 kcal/mol

C=C(C)C1=[CH:1][C:2]1(C=S)[CH3:3] → C=C(C)C(=[CH2:1])[C:2](C=S)=[CH2:3] (rearrangement): broken C1–C2, C3–H4; formed C1–H4; ΔE = -25.5 ± 0.6 kcal/mol; barrier 72.8 ± 0.6 kcal/mol


C[C@H]1[C@@H]2[N:1]=C[C@@:2]1(C)[C@@H:3]2O → C[C@H]1[C@@H]2[N:1](C=[C:2]1C)[C@H:3]2O ([1,3] shift of a group): broken C2–C3; formed N1–C3; ΔE = -8.8 ± 0.6 kcal/mol; barrier 25.2 ± 0.6 kcal/mol

C[C@@H]1[C@@]2(C)[CH:2]=N[C@@H:1]1[C@H:3]2O → C[C@@H]1[C@@]2(C)[C@@H:2](N=[CH:1]1)[C@@H:3]2O ([1,3] shift of a group): broken C1–C3; formed C2–C3; ΔE = -13.4 ± 0.6 kcal/mol; barrier 28.3 ± 0.6 kcal/mol

C[C@H:1]1[C@H]2[C@@H](O)[C@:3]1(C)C=[N:2]2 → C[C@@H:1]1[C@H]2[C@@H](O)[C:3](C)=C[N:2]21 ([1,3] shift of a group): broken C1–C3; formed C1–N2; ΔE = -7.9 ± 0.6 kcal/mol; barrier 34.4 ± 2.1 kcal/mol

C[C@@H]1[C@@]2(C)C=N[C@@H:1]1[C@H:2]2[OH:3] → C[C@@H]1[C@](C)([CH:2]=[O:3])C=N[CH2:1]1 (rearrangement): broken C1–C2, O3–H4; formed C1–H4; ΔE = -29.5 ± 0.6 kcal/mol; barrier 71.8 ± 0.6 kcal/mol